Calculated reaction energies (electronic energies, gas phase; reactants and products apart; closed-shell steps only; ±0.03 eV)

BCSC[CH:1](N)[CH2:2][OH:3] → BCSC[C:1](N)=[CH2:2].[OH2:3] (loss of water): broken C1–H4, C2–O3; formed O3–H4; ΔE 0.31 eV

N[CH:2](CSC[BH2:1])[CH2:3][OH:4] → N[CH2:2]CSC[BH2-:1][O+:4]=[CH2:3] (rearrangement): broken C2–C3, O4–H5; formed B1–O4, C2–H5; ΔE 0.38 eV

BCSC[CH:1](N)[CH2:2][OH:3] → BCSC[CH2:1]N.[CH2:2]=[O:3] (loss of formaldehyde): broken C1–C2, O3–H4; formed C1–H4; ΔE 0.98 eV

BCS[CH2:1][CH:2](CO)[NH2:3] → BCS[CH3:1].OC[CH:2]=[NH:3] (fragmentation): broken C1–C2, N3–H4; formed C1–H4; ΔE 0.81 eV

* * *

C/C([C:3](O)(CCl)[S:2][CH3:1])=[N:4]\O → C/C(=[C:3](\O)CCl)[NH:4]O.[CH2:1]=[S:2] (fragmentation): broken C1–H5, S2–C3; formed N4–H5; ΔE 1.74 eV

C/C(=N\O)[C:2](CCl)([S:1]C)[OH:3] → C/C(=N\O)[C:2](CCl)=[O:3].C[SH:1] (loss of methanethiol): broken S1–C2, O3–H4; formed S1–H4; ΔE 0.50 eV

C/C(=N\O)[C:2](O)([S:1]C)[CH2:3]Cl → CC(=N\O)/[C:2](O)=[CH:3]/Cl.C[SH:1] (loss of methanethiol): broken S1–C2, C3–H4; formed S1–H4; ΔE 0.76 eV

CS[C:1](/C(C)=N/O)([OH:2])[CH2:3]Cl → CS[C:1](/C(C)=N/O)=[CH:3]\Cl.[OH2:2] (loss of water): broken C1–O2, C3–H4; formed O2–H4; ΔE 0.58 eV

CS[C:1](/C(C)=N/O)([OH:2])[CH2:3]Cl → CS[C:1](/C(C)=N/O)=[CH:3]/Cl.[OH2:2] (loss of water): broken C1–O2, C3–H4; formed O2–H4; ΔE 0.63 eV

CSC(O)(CCl)/[C:1](=N/[OH:3])[CH3:2] → CSC(O)(CCl)[C:1]#[N+][O-:3].[CH4:2] (loss of methane): broken C1–C2, O3–H4; formed C2–H4; ΔE 1.53 eV

* * *

C=C(C)C(C)(N=[C:1]=S)O[NH2:2] → C=C(C)C1(C)N=[C:1]([S-])[NH2+:2]O1 (ring closure (ring of 5)): formed C1–N2; ΔE 0.45 eV

CC(=[CH2:1])[C:2](C)(ON)[N:3]=C=[S:4] → C/C([CH2:1][S:4]C#[N:3])=[C:2](\C)ON ([3,3] sigmatropic shift): broken C2–N3; formed C1–S4; ΔE 0.11 eV

C=C(C)[C:1](ON)([CH3:2])[N:3]=C=[S:4] → C(#[N:3])[SH:4].C=C(C)[C:1](ON)=[CH2:2] (fragmentation): broken C1–N3, C2–H5; formed S4–H5; ΔE 1.26 eV

CC(=[CH2:1])[C:2](C)(N=C=S)[O:3][NH2:4] → CC([CH3:1])=[C:2](C)N=C=S.[O:3]=[NH:4] (fragmentation): broken C2–O3, N4–H5; formed C1–H5; ΔE 1.01 eV

C=C(C)[C:1](C)(N=[C:2]=S)[O:3][NH2:4] → C=C(C)/[C:1](C)=N\[CH:2]=S.[O:3]=[NH:4] (fragmentation): broken C1–O3, N4–H5; formed C2–H5; ΔE 1.93 eV

C=C(C)[C:1](C)(N=[C:2]=S)[O:3][NH2:4] → C=C(C)/[C:1](C)=N/[CH:2]=S.[O:3]=[NH:4] (fragmentation): broken C1–O3, N4–H5; formed C2–H5; ΔE 1.90 eV

* * *

CC1=C(Cl)[N:1](C)C[CH:2]1C → CC1=C(Cl)[NH+:1](C)C[C-:2]1C (hydrogen shift): broken C2–H3; formed N1–H3; ΔE 1.85 eV

CC1CN([CH3:2])C(Cl)=[C:1]1C → C[C@@H]1C[N+]([CH2-:2])=C(Cl)[C@@H:1]1C ([1,4] hydrogen shift): broken C2–H3; formed C1–H3; ΔE 1.18 eV

* * *

CC(N)C[S:3][OH:4].CC1([O:1][F:2])CO1 → CC(N)C[S:3]([O:1]C1(C)CO1)=[O:4].[FH:2] (exchange): broken O1–F2, O4–H5; formed O1–S3, F2–H5; ΔE -3.53 eV

* * *

N/C=C/[C:1]#C[OH:2].N=N[C:4](ON)=[CH2:3] → N=N[CH:4](ON)[CH2:3][C:1](=C=[O:2])/C=C/N (addition): broken O2–H5; formed C1–C3, H5–C4; ΔE -2.29 eV

N/[CH:1]=C/C#C[OH:2].NOC(N=[NH:4])=[CH2:3] → NO/C(=N\[NH:4][CH:1](N)C=C=C=[O:2])[CH3:3] (addition): broken O2–H5; formed C1–N4, H5–C3; ΔE -1.89 eV

N/[CH:1]=C/C#[C:2]O.N=N[C:4](ON)=[CH2:3] → N=N[C@:4]1(ON)[C:2](O)=C=C[C@H:1](N)[CH2:3]1 ([4+2] cycloaddition): formed C1–C3, C2–C4; ΔE -0.86 eV

C=C(ON)[N:3]=[NH:4].OC#C/[CH:2]=C/[NH2:1] → C=C(ON)[NH:3][NH:4][CH:2](C#CO)C=[NH:1] (addition): broken N1–H5; formed C2–N4, H5–N3; ΔE -0.54 eV